Calculated reaction path (gas phase, no zero-point energy; ±2 kJ/mol)

CN/C(C)=C/SC → C/N=C(\C)CSC ([1,3] hydrogen shift)

Start (Å)
C 1.33 1.34 -2.02
N 0.67 1.31 -0.72
C 0.00 0.16 -0.32
C 0.66 -1.13 -0.70
C -1.13 0.25 0.42
S -2.01 -1.12 1.06
C -1.53 -1.03 2.80
H 0.65 1.15 -2.86
H 1.78 2.32 -2.15
H 2.14 0.61 -2.05
H 0.14 2.14 -0.54
H 0.16 -1.96 -0.20
H 0.61 -1.30 -1.77
H 1.71 -1.11 -0.41
H -1.53 1.23 0.63
H -2.07 -1.82 3.33
H -0.46 -1.20 2.91
H -1.80 -0.07 3.23

Saddle point (Å), 231 kJ/mol above the start
C 1.60 1.45 -1.45
N 0.52 1.09 -0.54
C -0.09 -0.06 -0.52
C 0.41 -1.34 -1.08
C -1.36 0.21 0.16
S -2.07 -1.01 1.23
C -1.19 -0.63 2.76
H 1.19 1.81 -2.40
H 2.20 2.24 -1.01
H 2.23 0.59 -1.66
H -0.49 1.49 0.14
H -0.05 -2.16 -0.54
H 0.11 -1.42 -2.13
H 1.50 -1.42 -1.03
H -2.10 0.61 -0.54
H -1.57 -1.31 3.52
H -0.12 -0.78 2.65
H -1.39 0.40 3.06

Product (Å), -17 kJ/mol from the start
C 1.91 1.00 -0.87
N 0.58 1.06 -0.28
C -0.26 0.15 -0.58
C -0.02 -1.01 -1.51
C -1.62 0.24 0.05
S -1.85 -1.00 1.34
C -0.70 -0.34 2.57
H 1.87 1.21 -1.94
H 2.54 1.75 -0.40
H 2.39 0.02 -0.74
H -1.76 1.23 0.46
H -0.66 -1.85 -1.24
H -0.25 -0.71 -2.53
H 1.01 -1.35 -1.49
H -2.40 0.03 -0.69
H -0.82 -0.95 3.46
H 0.33 -0.40 2.22
H -0.95 0.69 2.80

Changing bonds at start, saddle and product (Å; atoms numbered as listed): N2–H11 1.01, 1.28, 2.47; C5–H11 2.47, 1.55, 1.09


NOCPN → C=O.NPN (loss of formaldehyde)

Start (Å)
N 0.14 -1.51 1.55
O 1.04 -1.14 0.48
C 0.78 0.21 0.16
P -1.02 0.56 -0.15
N -0.80 1.76 -1.35
H -0.08 -2.48 1.34
H 0.72 -1.53 2.38
H 1.36 0.41 -0.74
H 1.14 0.87 0.96
H -1.21 -0.62 -0.91
H -0.40 1.50 -2.24
H -1.58 2.38 -1.47

Saddle point (Å), 178 kJ/mol above the start
N -0.89 -1.68 1.27
O 1.24 -1.07 0.71
C 1.31 0.13 0.17
P -0.59 0.42 -0.13
N -0.91 1.66 -1.21
H -0.21 -2.43 1.18
H -0.68 -1.30 2.20
H 1.71 0.17 -0.85
H 1.68 0.94 0.81
H -0.66 -0.60 -1.08
H -0.85 1.59 -2.21
H -1.06 2.60 -0.87

Product (Å), -159 kJ/mol from the start
N -1.28 -0.49 0.76
O 2.32 -1.46 0.95
C 2.57 -0.31 0.67
P -0.44 0.46 -0.37
N -1.57 1.27 -1.32
H -1.58 -1.42 0.52
H -0.93 -0.46 1.70
H 2.85 -0.02 -0.36
H 2.55 0.49 1.42
H -0.17 -0.55 -1.32
H -2.34 0.75 -1.71
H -1.88 2.15 -0.95

Bond lengths, start to saddle to product (Å; atoms in order): N1–O2 1.44, 2.29, 3.73; C3–P4 1.86, 1.95, 3.28; N1–P4 2.92, 2.54, 1.70


CC[C@@](N)(O)[C@H](N)F → CCC(=O)C(N)F.N (loss of ammonia)

Start (Å)
C -1.69 0.86 1.29
C -0.85 -0.27 0.72
C 0.22 0.20 -0.26
N -0.37 0.96 -1.34
O 1.17 1.02 0.41
C 1.02 -1.01 -0.78
N 1.84 -1.55 0.22
F 1.77 -0.56 -1.90
H -2.28 1.36 0.52
H -1.05 1.61 1.75
H -2.37 0.48 2.04
H -0.34 -0.80 1.52
H -1.49 -1.00 0.21
H 0.20 0.89 -2.18
H -1.31 0.66 -1.55
H 0.95 1.92 0.14
H 0.35 -1.77 -1.18
H 2.45 -0.83 0.60
H 2.39 -2.32 -0.12

Saddle point (Å), 159 kJ/mol above the start
C -1.72 0.74 1.33
C -0.91 -0.37 0.68
C 0.28 0.15 -0.13
N -0.18 1.07 -1.27
O 1.07 1.06 0.50
C 1.08 -1.03 -0.72
N 1.99 -1.45 0.24
F 1.71 -0.56 -1.92
H -2.25 1.35 0.59
H -1.06 1.40 1.89
H -2.47 0.33 2.00
H -0.48 -1.01 1.46
H -1.54 -1.00 0.06
H 0.20 0.81 -2.17
H -1.17 1.28 -1.31
H 0.53 1.74 -0.59
H 0.44 -1.84 -1.07
H 2.46 -0.65 0.64
H 2.63 -2.15 -0.09

Product (Å), 28 kJ/mol from the start
C -1.33 0.73 1.92
C -0.79 -0.32 0.97
C 0.49 0.09 0.31
N -0.87 1.07 -2.13
O 1.02 1.17 0.45
C 1.17 -0.98 -0.55
N 2.10 -1.66 0.28
F 1.77 -0.37 -1.65
H -1.52 1.67 1.39
H -0.62 0.94 2.72
H -2.26 0.40 2.37
H -0.60 -1.27 1.48
H -1.50 -0.53 0.17
H -0.01 0.81 -2.59
H -1.54 1.29 -2.86
H -0.68 1.93 -1.64
H 0.44 -1.68 -0.95
H 2.79 -1.01 0.64
H 2.55 -2.42 -0.20

Changing bonds at start, saddle and product (Å; atoms numbered as listed): C3–N4 1.44, 1.54, 2.96; O5–H16 0.96, 1.39, 2.80; N4–H16 2.20, 1.19, 1.01